Lowest calculated barriers found (gas phase, electronic energies; reactants and products apart; closed-shell steps only; machine-learned potential)

reaction, barrier, reaction energy (kcal/mol)
COC(CN)(OCO)N(C)C >> C=O.COC(O)(CN)N(C)C  47.4 ± 0.8  9.7 ± 0.8
COC(CN)(OCO)N(C)C >> CN(C)C.NCC(=O)OCO  67.8 ± 0.8  -11.8 ± 0.8
CCCC(=O)[SiH](C)OC >> CCC[SiH](C)OC.[C-]#[O+]  51.3 ± 0.6  -2.0 ± 0.6
CCCC(=O)[SiH](C)OC >> C=C.C=C(O)[SiH](C)OC  58.6 ± 0.6  31.1 ± 0.6
CCCC(=O)[SiH](C)OC >> CC/C=C(\O)[SiH](C)OC  69.8 ± 0.6  3.5 ± 0.6
CCCC(=O)[SiH](C)OC >> C=C(OCC)[SiH](C)OC  84.4 ± 0.7  11.6 ± 0.6
CCCC(=O)[SiH](C)OC >> C.CCCC(=O)[Si](C)=O  88.1 ± 0.7  15.0 ± 0.6
CN/N=N/NC(C)(C)N >> CN/N=N/N=C(C)C.N  52.9 ± 0.6  10.6 ± 0.6
CC(C)C(C)(CCl)C(=O)O >> C=CC.CC(CCl)=C(O)O  64.8 ± 0.7  47.0 ± 0.7
CC(C)C(C)(CCl)C(=O)O >> CC(C)CC(C)(Cl)C(=O)O  75.4 ± 0.7  1.1 ± 0.7
CC(C)C(C)(CCl)C(=O)O >> CC(C)C(C)CCl.O=C=O  76.3 ± 0.7  -5.6 ± 0.7
CC(C)C(C)(CCl)C(=O)O >> CC(C)C(C)(O)CCl.[C-]#[O+]  107.6 ± 0.7  21.5 ± 0.7
C=CC(NC)OCC >> C/C=C/NC.CC=O  41.2 ± 0.6  4.4 ± 0.6
C=CC(NC)OCC >> C/C=C/OCC.C=N  56.8 ± 0.6  16.0 ± 0.6
C=CC(NC)OCC >> C/C=C\OCC.C=N  61.4 ± 0.6  17.1 ± 0.6
C=CC(NC)OCC >> C=CC=O.CCNC  70.2 ± 0.6  7.9 ± 0.6
C=CC(NC)OCC >> C=C.CCO/C=N\C  73.1 ± 0.6  14.7 ± 0.6
C=CC(NC)OCC >> C=O.CC/C=C/NC  84.0 ± 0.6  11.3 ± 0.6
OC/N=C\F.SC1N=N1 >> O/C=N/[C@@H](F)N1N[C@@H]1S  24.1 ± 0.6  -23.0 ± 0.6
OC/N=C\F.SC1N=N1 >> OCNC(F)SC1N=N1  27.2 ± 0.6  -18.1 ± 0.6
OC/N=C\F.SC1N=N1 >> OCNC(F)N1N=C1S  47.3 ± 0.6  -4.9 ± 0.6
CN1[C@@H](O)C[C@@H]1Cl >> CNC(Cl)CC=O  44.0 ± 0.5  -9.4 ± 0.5
CN1[C@@H](O)C[C@@H]1Cl >> C=CN(C)C(O)Cl  63.2 ± 0.5  -2.0 ± 0.5
CN1[C@@H](O)C[C@@H]1Cl >> C=NC(Cl)CCO  66.9 ± 2.1  0.3 ± 0.5
CN1[C@@H](O)C[C@@H]1Cl >> CC(Cl)N(C)C=O  81.8 ± 0.5  -23.6 ± 0.5
C[C@@H](O)[Si@@](N)(F)[SiH3] >> C[C@H]([SiH3])[Si@@](N)(O)F  46.7 ± 0.5  -53.5 ± 0.5
C[C@@H](O)[Si@@](N)(F)[SiH3] >> C=C[Si](N)(F)[SiH3].O  54.6 ± 0.5  9.4 ± 0.5
C[C@@H](O)[Si@@](N)(F)[SiH3] >> C[C@H]1O[Si@]1(N)F.[SiH4]  55.1 ± 0.5  12.2 ± 0.5
C[C@@H](O)[Si@@](N)(F)[SiH3] >> CC=O.F.[NH2+]=[Si-][SiH3]  80.3 ± 0.5  89.6 ± 0.5
C[C@@H](O)[Si@@](N)(F)[SiH3] >> C[C@@H](O)[Si@]1(F)N[SiH2]1.[H][H]  82.5 ± 0.5  35.3 ± 0.5
C[C@@H](O)[Si@@](N)(F)[SiH3] >> C/C(O)=[Si](\N)[SiH3].F  89.2 ± 0.5  79.5 ± 0.5
C1NC2=C(C2)O1 >> C=C1[C]NCO1  2.4 ± 0.5  -40.0 ± 0.4
C1NC2=C(C2)O1 >> C=[NH+]C1=C([O-])C1  10.8 ± 0.4  -13.8 ± 0.4
CNNOCC(C)C >> CC(C)CO.CN=N  37.2 ± 0.6  -17.1 ± 0.6
C=C1NN1CC.N[C@@H]1C[C@@]1(F)Cl >> CCN1N[C@]1(C)N[C@@H]1C[C@@]1(F)Cl  45.3 ± 0.9  -31.4 ± 0.8
CC(=O)[Si](C)(O)O >> C[C@@]1(O)O[Si@]1(C)O  45.6 ± 0.5  31.6 ± 0.5
CC(=O)[Si](C)(O)O >> C=C(O)[Si](C)(O)O  66.6 ± 0.5  6.1 ± 0.5
CC(=O)[Si](C)(O)O >> C.CC(=O)[Si](=O)O  66.9 ± 0.5  44.0 ± 0.5
CC(=O)[Si](C)(O)O >> CC(C)=O.O[Si-]=[OH+]  68.2 ± 0.5  35.1 ± 0.5
CC(=O)[Si](C)(O)O >> C[Si](C)(O)O.[C-]#[O+]  88.5 ± 0.5  -4.1 ± 0.5